Reactions found by calculation (electronic energies, gas phase; products apart; closed-shell steps only)

CN1[NH:1]CCC(Cl)[C:2]1=[S:3] → CN1[N:1]2CC[C@H](Cl)[C@@:2]12[SH:3] (rearrangement): broken N1–H4; formed N1–C2, S3–H4; barrier 239 ± 3 kJ/mol, ΔE = 95 ± 3 kJ/mol

C[N:1]1C(=[S:4])C(Cl)C[CH2:3][NH:2]1 → C/[N:1]=C(/C(Cl)C[CH:3]=[NH:2])[SH:4] (rearrangement): broken N1–N2, C3–H5; formed S4–H5; barrier 251 ± 3 kJ/mol, ΔE = -2 ± 3 kJ/mol

CN1NC[CH2:1][CH:2]([Cl:3])C1=S → CN1NC[CH:1]=[CH:2]C1=S.[ClH:3] (loss of hydrogen chloride): broken C1–H4, C2–Cl3; formed Cl3–H4; barrier 265 ± 3 kJ/mol, ΔE = 58 ± 3 kJ/mol

S=C1C(Cl)CC[NH:2]N1[CH3:1] → S=C1C(Cl)CC[NH2+:2]N1[CH2-:1] ([1,3] hydrogen shift): broken C1–H3; formed N2–H3; barrier 327 ± 3 kJ/mol, ΔE = 325 ± 3 kJ/mol

CN1[NH:1]CCC(Cl)[C:2]1=S → C[N+]1=[N:1]CC[C@H](Cl)[C@@H:2]1[S-] (hydrogen shift): broken N1–H3; formed C2–H3; barrier 329 ± 9 kJ/mol, ΔE = 135 ± 3 kJ/mol

CN1C(=S)C(Cl)[CH2:3][CH2:2][NH:1]1 → CN(C(=S)C(Cl)[CH3:3])[N:1]=[CH2:2] (rearrangement): broken N1–H4, C2–C3; formed C3–H4; barrier 455 ± 3 kJ/mol, ΔE = 51 ± 3 kJ/mol